Computed reactions, easiest found (gas phase, no zero-point energy; products apart; from a machine-learned potential, ±0.5 kcal/mol)

From C=C=C(S)CCO
→ C=CC(=S)CCO: barrier 47 kcal/mol, reaction energy -16 kcal/mol  ([1,3] hydrogen shift)
→ CC1=C(S)CCO1: barrier 57 kcal/mol, reaction energy -29 kcal/mol
→ CC1=C(CCO)S1: barrier 57 kcal/mol, reaction energy 7 kcal/mol
→ C=C1OCCC1S: barrier 62 kcal/mol, reaction energy -25 kcal/mol
→ C=C=C=S.CCO: barrier 79 kcal/mol, reaction energy 24 kcal/mol  (loss of ethanol)
→ C=C=C(C)S.C=O: barrier 92 kcal/mol, reaction energy 19 kcal/mol  (loss of formaldehyde)